Computed reactant, transition state and product (electronic energies, gas phase; machine-learned potential, ±0.7 kcal/mol)

CC[C@H]1[C@@H](O)[C@H](N)N[C@@H]1C → CC[C@H]1[C@@H](O)C=N[C@@H]1C.N (loss of ammonia)

Reactant (Å):
C 2.14 1.51 1.27
C 1.82 0.59 0.10
C 0.32 0.32 -0.08
C -0.31 -0.82 0.73
C -0.46 -0.58 2.22
N -1.62 -1.02 0.10
C -1.41 -0.81 -1.34
N -2.52 -0.01 -1.85
C -0.07 -0.08 -1.51
O 0.83 -1.01 -2.08
H 1.79 1.10 2.22
H 1.66 2.48 1.14
H 3.21 1.68 1.36
H 2.34 -0.36 0.22
H 2.21 1.05 -0.81
H -0.23 1.24 0.16
H 0.28 -1.72 0.57
H -1.05 -1.39 2.66
H -0.98 0.36 2.41
H 0.50 -0.55 2.72
H -2.22 -0.25 0.41
H -1.31 -1.78 -1.82
H -3.38 -0.54 -1.75
H -2.40 0.14 -2.84
H -0.18 0.80 -2.16
H 1.70 -0.60 -2.16

Transition state (Å), 57 kcal/mol above it:
C 2.32 1.31 1.18
C 1.88 0.49 -0.02
C 0.37 0.27 -0.13
C -0.29 -0.76 0.82
C -0.56 -0.26 2.23
N -1.54 -1.11 0.18
C -1.38 -0.96 -1.22
N -2.64 -0.10 -1.48
C -0.06 -0.22 -1.51
O 0.81 -1.20 -2.07
H 2.10 0.80 2.12
H 1.81 2.28 1.20
H 3.39 1.50 1.15
H 2.38 -0.48 0.01
H 2.23 1.00 -0.93
H -0.14 1.23 0.05
H 0.39 -1.62 0.89
H -1.19 -0.99 2.74
H -1.11 0.69 2.19
H 0.35 -0.12 2.81
H -2.68 -0.16 -0.33
H -1.46 -1.84 -1.87
H -3.37 -0.57 -2.00
H -2.45 0.82 -1.86
H -0.19 0.60 -2.22
H 1.70 -0.85 -2.05

Product (Å), at 6 kcal/mol:
C 2.54 0.88 1.05
C 2.00 0.26 -0.23
C 0.49 0.05 -0.22
C -0.03 -0.91 0.87
C -0.57 -0.22 2.11
N -1.11 -1.70 0.24
C -1.12 -1.48 -1.01
N -2.92 1.24 -0.92
C -0.06 -0.54 -1.53
O 0.85 -1.35 -2.26
H 2.40 0.21 1.90
H 2.03 1.82 1.28
H 3.60 1.09 0.96
H 2.49 -0.70 -0.41
H 2.26 0.91 -1.07
H -0.01 1.01 -0.08
H 0.74 -1.63 1.16
H -0.97 -0.96 2.81
H -1.38 0.46 1.83
H 0.20 0.35 2.60
H -3.10 0.92 0.02
H -1.82 -1.99 -1.66
H -3.27 0.51 -1.53
H -3.51 2.05 -1.08
H -0.48 0.23 -2.18
H 1.45 -0.78 -2.75

Bond lengths, start to saddle to product (Å; atoms in order): N6–H21 1.02, 1.57, 3.30; C7–N8 1.46, 1.54, 3.26; N8–H21 2.29, 1.15, 1.01